Isomers, calculated energies in kcal/mol (electronic energies, gas phase; best shapes found; from a machine-learned potential, ±0.7 kcal/mol)

| isomer | energy |
|---|---|
| CC1(CBr)CC(F)=CCO1 | 0 |
| CC(CBr)C/C(F)=C\C=O | 1 |
| C/C(=C/C(F)=C\CO)CBr | 14 |
| C/C(=C\C(F)=C/CO)CBr | 15 |
| C=C(CBr)C/C(F)=C\CO | 17 |